Calculated barriers (gas phase, electronic energies; relative to separate molecules; closed-shell steps only)

# NCc1cc(Br)[nH]n1

| product | barrier (kJ/mol) |
|---|---|
| NCc1cc(Br)n[nH]1 | 207 ± 2 |
| NCC1=CC(Br)N=N1 | 235 ± 2 |
| BrC1=CC2(CN2)NN1 | 316 ± 2 |
| N/C=C1\C=C(Br)NN1 | 342 ± 2 |
| Brc1ccn[nH]1.C=N | 450 ± 2 |

# C=CC(C#CBr)CC

| product | barrier (kJ/mol) |
|---|---|
| C=C.C=CC=C=CBr | 230 ± 2 |
| C/C=C\C#CBr.C=C | 242 ± 2 |
| CCC1=CCC(Br)=C1 | 258 ± 2 |
| C#C.CCC=C=CBr | 278 ± 2 |
| C/C=C(\C#CBr)CC | 354 ± 2 |

# C=CNNC.OC#CSCO

| product | barrier (kJ/mol) |
|---|---|
| CNNC(C)C(=C=O)SCO | 23 ± 3 |
| CN/N=C/C/C(=C/O)SCO | 106 ± 3 |
| C=C(NNC)C(O)[C]SCO | 248 ± 9 |

# C1C[C@H]2O[C@@H]1CS2

| product | barrier (kJ/mol) |
|---|---|
| SCC1CC=CO1 | 233 ± 2 |
| OC1CC=CSC1 | 282 ± 2 |
| O=CCCCC=S | 282 ± 2 |
| [S-]CC1CCC=[O+]1 | 286 ± 9 |
| OC1CCC=CS1 | 302 ± 2 |